Lowest calculated barriers found (gas phase, no zero-point energy; products apart; closed-shell steps only)

# CN(C)c1ccno1

| product | barrier (eV) | reaction energy (eV) |
|---|---|---|
| CN(C)C(=O)C=C=N | 2.27 ± 0.02 | -0.61 ± 0.02 |
| CN1CC12C=CNO2 | 4.21 ± 0.03 | 1.95 ± 0.02 |

# CC(=O)Cc1cc(C(C)=O)no1

| product | barrier (eV) | reaction energy (eV) |
|---|---|---|
| C=C(O)Cc1cc(C(C)=O)no1 | 3.05 ± 0.04 | 0.46 ± 0.04 |
| CC(=O)C1=NO[C@@H]2[C@@H](C(C)=O)[C@H]12 | 3.34 ± 0.09 | 1.10 ± 0.04 |
| C=C=O.CC(=O)c1cc(C)on1 | 3.91 ± 0.04 | 1.10 ± 0.04 |

# CC1=CC(C=S)=C=C1

| product | barrier (eV) | reaction energy (eV) |
|---|---|---|
| CC1=CC2=CSC2=C1 | 0.08 ± 0.09 | -1.66 ± 0.09 |
| CC1=CC(=C=S)C=C1 | 1.23 ± 0.09 | -2.78 ± 0.09 |
| C=C1C=CC(C=S)=C1 | 3.01 ± 0.09 | -2.80 ± 0.09 |